Lowest calculated barriers found (electronic energies, gas phase; reactants and products apart; machine-learned potential)

**C/C=N/C.C=CO**

| product | barrier (kJ/mol) | reaction energy (kJ/mol) | kind |
|---|---|---|---|
| CNC(C)CC=O | 64 ± 2 | -103 ± 2 | addition |
| C=N[C@H](C)[C@H](C)O | 159 ± 2 | -95 ± 2 | addition |
| CCN(C)CC=O | 160 ± 2 | -71 ± 2 | addition |
| C=CN(C)C(C)O | 170 ± 2 | -76 ± 2 | addition |
| C=CN(C)CCO | 196 ± 2 | -50 ± 2 | addition |


**C=CC/C=N/C.C=CO**

| product | barrier (kJ/mol) | reaction energy (kJ/mol) | kind |
|---|---|---|---|
| C/N=C/CC(C)CC=O | 118 ± 3 | -144 ± 3 | addition |
| C/N=C/CCCCC=O | 119 ± 3 | -134 ± 3 | addition |
| C/N=C/C=C/CC(C)O | 142 ± 3 | -119 ± 3 | addition |
| C=CC[C@H](N=C)[C@H](C)O | 147 ± 3 | -97 ± 3 | addition |
| C/N=C/C=C\CC(C)O | 150 ± 3 | -116 ± 3 | addition |
| C=COC(C)C/C=N/C | 201 ± 3 | -80 ± 3 | addition |


**C/N=C/OC.C=CO**

| product | barrier (kJ/mol) | reaction energy (kJ/mol) | kind |
|---|---|---|---|
| CNC(CC=O)OC | 75 ± 2 | -74 ± 2 | addition |
| C=N[C@H](OC)[C@@H](C)O | 169 ± 2 | -62 ± 2 | addition |
| C=NC(CCO)OC | 175 ± 2 | -47 ± 2 | addition |
| CO[C@H]1C[C@H](O)N1C | 269 ± 2 | -38 ± 2 | [2+2] cycloaddition |


**C/N=C\Cl.C=CO**

| product | barrier (kJ/mol) | reaction energy (kJ/mol) | kind |
|---|---|---|---|
| C/N=C\Cl.CC=O | 123 ± 2 | -39 ± 2 | hydrogen shift, carried by another molecule |
| C/N=C\CC=O.Cl | 127 ± 2 | -31 ± 2 |  |
| C=COC(Cl)NC | 147 ± 2 | -46 ± 2 | addition |
| CN(CCl)CC=O | 182 ± 2 | -67 ± 2 | addition |


**C/N=C/c1ccncc1.C=CO**

| product | barrier (kJ/mol) | reaction energy (kJ/mol) | kind |
|---|---|---|---|
| CN1C=C2C=CN=C[C@H]2[C@H](O)C1 | 165 ± 4 | -25 ± 4 | [4+2] cycloaddition |
| C/N=C/C1=C=CN=CC1CCO | 418 ± 9 | 218 ± 4 | addition |


**C#C/C=N\C.C=CO**

| product | barrier (kJ/mol) | reaction energy (kJ/mol) | kind |
|---|---|---|---|
| C/N=C\C=C\CC=O | 109 ± 2 | -190 ± 2 | addition |
| C=C(/C=N\C)CC=O | 113 ± 2 | -176 ± 2 | addition |
| C#CC(NC)OC=C | 133 ± 2 | -37 ± 2 | addition |
| CN=C=C=CCCO | 138 ± 2 | -72 ± 2 | addition |
| C#CC(CCO)N=C | 139 ± 2 | -78 ± 2 | addition |
| CN=C=C=CC(C)O | 159 ± 2 | -79 ± 2 | addition |


**C=CO.C=NCC(F)F**

| product | barrier (kJ/mol) | reaction energy (kJ/mol) | kind |
|---|---|---|---|
| O=CCCNCC(F)F | 61 ± 3 | -116 ± 3 | addition |
| C=NCC(F)F.CC=O | 124 ± 3 | -39 ± 3 | hydrogen shift, carried by another molecule |
| C=COCNCC(F)F | 154 ± 3 | -68 ± 3 | addition |
| OCCC/N=C\C(F)F | 156 ± 3 | -68 ± 3 | addition |


**C=CO.C=NCC(C)=O**

| product | barrier (kJ/mol) | reaction energy (kJ/mol) | kind |
|---|---|---|---|
| C=NCC(C)(O)CC=O | 66 ± 3 | -98 ± 3 | addition |
| CC(=O)/C=N\CCCO | 128 ± 3 | -91 ± 3 | addition |
| CC(=O)/C=N\CC(C)O | 138 ± 3 | -101 ± 3 | addition |
| C=NCC(=C)OC(C)O | 155 ± 3 | -46 ± 3 | addition |
| CC(=O)CN(C)CC=O | 183 ± 3 | -90 ± 3 | addition |
| CC(=O)CNC/C=C\O | 317 ± 3 | -107 ± 3 | addition |


**C=CO.C=NCc1ccc(C)cc1**

| product | barrier (kJ/mol) | reaction energy (kJ/mol) | kind |
|---|---|---|---|
| C=COCNCc1ccc(C)cc1 | 143 ± 4 | -60 ± 4 | addition |
| C=NCC1=C[C@H]2C(C)=C[C@@H]1C[C@H]2O | 163 ± 4 | -2 ± 4 | [4+2] cycloaddition |
| C=COC1(C)C=CC(CN=C)=CC1 | 258 ± 4 | 71 ± 4 | addition |
| C=COC1CC(CN=C)=CC=C1C | 271 ± 4 | 69 ± 4 | addition |


**C=CO.C=NCCl**

| product | barrier (kJ/mol) | reaction energy (kJ/mol) | kind |
|---|---|---|---|
| OCCC/N=C/Cl | 143 ± 2 | -101 ± 2 | addition |
| CC(O)C/N=C/Cl | 150 ± 2 | -115 ± 2 | addition |
| C=COCNCCl | 153 ± 2 | -64 ± 2 | addition |
| CN(CCl)CC=O | 194 ± 2 | -83 ± 2 | addition |


**C=NCc1cccs1.O**

| product | barrier (kJ/mol) | reaction energy (kJ/mol) | kind |
|---|---|---|---|
| OCNCc1cccs1 | 192 ± 3 | -47 ± 3 | addition |
| C=NCC1=CC(O)CS1 | 264 ± 3 | 23 ± 3 | addition |
| C=NCC1(O)CC=CS1 | 271 ± 3 | 10 ± 3 | addition |
| C=NCC1=CCC(O)S1 | 277 ± 3 | 21 ± 3 | addition |
| C=NC[C@H]1SC=C[C@@H]1O | 280 ± 3 | 25 ± 3 | addition |


**C#CC/C=N\C.O**

| product | barrier (kJ/mol) | reaction energy (kJ/mol) | kind |
|---|---|---|---|
| C=C(O)C/C=N\C | 217 ± 2 | -131 ± 2 | addition |
| C/N=C\C/C=C/O | 232 ± 2 | -116 ± 2 | addition |